Computed reactions and their energies (gas phase, electronic energies; products apart; closed-shell steps only; machine-learned potential, ±1.9 kJ/mol)

Start: COc1ccc(CCO)cc1
  C=C1C=CC(OC)=CC1.C=O   ΔE 210 kJ/mol
  C=Cc1ccc(OC)cc1.O   ΔE 45 kJ/mol
  COC1=CC=C2CCOC2C1   ΔE 94 kJ/mol
  COC1=CCC2(C=C1)CCO2   ΔE 169 kJ/mol
  C=O.COc1ccc(C)cc1   ΔE 83 kJ/mol